Computed reactions, easiest found (electronic energies, gas phase; relative to separate molecules; products apart, ions in contact; closed-shell steps only; from a machine-learned potential)

From CCOC1(N)CC1

| product | barrier (kcal/mol) | reaction energy (kcal/mol) |
|---|---|---|
| CCOC(=N)CC | 58.8 ± 0.6 | -24.3 ± 0.5 |
| CCO.N=C1CC1 | 64.9 ± 0.5 | 28.5 ± 0.5 |
| C=C.NC1(O)CC1 | 71.9 ± 0.5 | 18.5 ± 0.5 |
| C=C(N)COCC | 75.2 ± 2.1 | -8.0 ± 0.5 |
| CCOC1([NH3+])[CH-]C1 | 77.3 ± 0.5 | 73.7 ± 0.5 |

From C=C(C)C(=O)C(=N)N

| product | barrier (kcal/mol) | reaction energy (kcal/mol) |
|---|---|---|
| C=C(C)C1(O)NC1=N | 50.8 ± 0.6 | 40.6 ± 0.6 |
| C=C(C)C1(O)N=C1N | 57.8 ± 2.1 | 31.8 ± 0.6 |
| C=C(C)C(=O)C#N.N | 62.7 ± 0.6 | 14.6 ± 0.6 |
| CC1(C)NC(=N)C1=O | 76.7 ± 0.6 | 8.8 ± 0.6 |
| CC1CNC(=N)C1=O | 86.8 ± 2.1 | -9.3 ± 0.6 |

From CCC(S)(Cl)SCB(C)C

| product | barrier (kcal/mol) | reaction energy (kcal/mol) |
|---|---|---|
| CCC(=S)SCB(C)C.Cl | 30.6 ± 0.7 | 3.3 ± 0.7 |
| C/C=C(/S)SCB(C)C.Cl | 34.0 ± 0.8 | 12.6 ± 0.7 |
| CB(C)CS.CCC(=S)Cl | 35.8 ± 0.7 | 15.7 ± 0.7 |
| C/C=C(\Cl)SCB(C)C.S | 63.0 ± 2.1 | 17.1 ± 0.7 |
| CB(C)CSC(=S)Cl.CC | 81.8 ± 0.7 | 13.2 ± 0.7 |

From CB1C=C(O)C1

| product | barrier (kcal/mol) | reaction energy (kcal/mol) |
|---|---|---|
| C=C(O)/C=B/C | 26.6 ± 0.4 | 22.9 ± 0.4 |
| CB(C)C=C=O | 61.7 ± 0.5 | -20.5 ± 0.4 |
| CB1CC(=O)C1 | 63.8 ± 0.5 | -1.1 ± 0.4 |

From COC1=NOCCN1C

| product | barrier (kcal/mol) | reaction energy (kcal/mol) |
|---|---|---|
| C/N=C(/N=O)OC.C=C | 67.1 ± 0.7 | 50.5 ± 2.1 |
| C=CN(C)C(N=O)OC | 93.4 ± 0.7 | 31.1 ± 0.6 |

From O=C(Br)C1CCC1

| product | barrier (kcal/mol) | reaction energy (kcal/mol) |
|---|---|---|
| Br.O=C=C1CCC1 | 42.7 ± 0.5 | 35.3 ± 0.5 |
| C=C.C=CC(=O)Br | 60.5 ± 2.1 | 24.0 ± 0.5 |
| O=C1CCCC1Br | 63.5 ± 0.5 | -14.1 ± 0.5 |
| OC(Br)=C1CCC1 | 80.7 ± 0.5 | 21.2 ± 0.5 |
| O=CC1(Br)CCC1 | 82.8 ± 0.6 | 9.5 ± 0.5 |

From N#CC1(Br)CN1.O=C=C1NC1P

| product | barrier (kcal/mol) | reaction energy (kcal/mol) |
|---|---|---|
| N=C(C(=O)C1=N[C@H]1P)[C@@]1(Br)CN1 | 18.7 ± 0.8 | -21.7 ± 0.8 |

From CS(=O)([O-])=CC=O

| product | barrier (kcal/mol) | reaction energy (kcal/mol) |
|---|---|---|
| C=S(=O)([O-])CC=O | 58.1 ± 0.5 | 24.4 ± 0.5 |
| CS(=O)([O-])=C=CO | 59.3 ± 0.5 | 32.8 ± 0.5 |
| C=S([O-])(O)=CC=O | 61.0 ± 0.5 | 45.7 ± 0.5 |
| C#C.CS(=O)(=O)[O-] | 69.1 ± 0.5 | 9.4 ± 0.5 |
| CS([O-])(O)#CC=O | 69.3 ± 0.5 | 61.2 ± 0.6 |
| CS(=O)(=O)/C=[C-]/O | 75.3 ± 0.5 | 43.1 ± 0.5 |
| CO/C=C\S(=O)[O-] | 76.2 ± 0.6 | 23.2 ± 0.5 |